Calculated reactions (gas phase, no zero-point energy; reactants and products apart; closed-shell steps only; from a machine-learned potential)

C(=[O:3])[O:4][OH:5].COCOC[C:1](C)=[CH2:2]>>C([OH:3])=[O:4].COCOC[C:1]1(C)[CH2:2][O:5]1
broken O4–O5, O5–H6; formed C1–O5, C2–O5, O3–H6
energy change -203 ± 2 kJ/mol, barrier 80 ± 2 kJ/mol

[SiH3]/C(=C/[BH2:1])[NH2:2]>>[SiH3]C1=C[BH2-:1][NH2+:2]1
formed B1–N2
energy change 10 ± 2 kJ/mol, barrier 57 ± 2 kJ/mol

B/[CH:1]=C(/[SiH3])[NH2:2]>>B[CH2:1]C([SiH3])=[NH:2]
broken N2–H3; formed C1–H3
energy change 43 ± 1 kJ/mol, barrier 207 ± 1 kJ/mol

N/[C:3](=[CH:2]\[BH2:1])[SiH3:4]>>[NH2+]=[CH:3][CH:2]1[BH2-:1][SiH2:4]1
broken C3–Si4, Si4–H5; formed B1–Si4, C2–Si4, C3–H5
energy change 31 ± 1 kJ/mol, barrier 241 ± 2 kJ/mol

B/[CH:1]=C(\N)[SiH3:2]>>B[CH2:1]C(N)=[SiH2:2]
broken Si2–H3; formed C1–H3
energy change 124 ± 1 kJ/mol, barrier 287 ± 2 kJ/mol

B/C=C(\[NH2:1])[SiH3:2]>>B/C=C1\[NH:1][SiH2:2]1.[H:3][H:4]
broken N1–H3, Si2–H4; formed N1–Si2, H3–H4
energy change 165 ± 2 kJ/mol, barrier 336 ± 2 kJ/mol

CO[CH2:1]OC.C[N:3](C)C=[CH2:2]>>CO[CH:1](OC)[CH2:2][CH-][NH+:3](C)C
broken C1–H4; formed C1–C2, H4–N3
energy change 138 ± 3 kJ/mol, barrier 336 ± 3 kJ/mol

CN(C)[CH:3]=[CH2:2].CO[CH2:1]OC>>CO[CH:1](OC)[CH2:2][CH2:3]N(C)C
broken C1–H4; formed C1–C2, H4–C3
energy change -81 ± 3 kJ/mol, barrier 423 ± 3 kJ/mol